Computed reactions, easiest found (gas phase, no zero-point energy; products apart; closed-shell steps only; ±0.7 kcal/mol)

**CC(C)(C)C1(C)C=NCS1**
→ C=NC(C(C)=S)C(C)(C)C: Ea = 68.9 kcal/mol, reaction energy 20.0 kcal/mol
→ CC(C)(C)C1(C)[CH-][NH+]=CS1: Ea = 70.2 kcal/mol, reaction energy 36.0 kcal/mol  ([1,2] hydrogen shift)
→ C=C(C)C.CC1C=NCS1: Ea = 94.1 kcal/mol, reaction energy 22.9 kcal/mol